Isomers by computed energy, kJ/mol (gas phase, electronic energies; best shapes found; ±2 kJ/mol)

isomer,energy
C=C/C(N)=C/C(C)=S,0
C=C/C(N)=C\C(=C)S,65
C=CC(N)=C=C(C)S,123
C/C=C(/N)C1=C(C)S1,163
C=C(S)C1=C(N)C1C,184

isomer,energy
CC(=S)C(=S)CF,0
CS/C(C=S)=C\F,19
CSC(=C=S)CF,26
C=[S+]/C(=C/[S-])CF,120
CSC1=C(CF)S1,135
C[S+]=C=C([S-])CF,145

isomer,energy
CC(C)[C@@H]1CC[C@@H](N)P1N,0
C=C(C(C)C)P(N)C(C)N,61
CC(C)[C@@]1(C)NP1[C@H](C)N,106
C=C(C(C)C)P(N)(N)=CC,108

isomer,energy
CC[C@@H]1OCCC[C@@H]1C=S,0
CCCC(C=S)CCC=O,21
C=CC[C@H](C=S)[C@@H](O)CC,58
C/C=C/OCCC/C=C\S,88
C=CCOC(/C=C/S)CC,105

isomer,energy
CC(/C=C/CBr)=C\S,0
C/C(C=S)=C/CCBr,4
C/C(=C/C=C/Br)CS,15
C=C/C=C(/C)C(S)Br,23
CC1=C[C@@H](CBr)[C@@H]1S,39

isomer,energy
N[SiH2]CC(=S)S,0
C=C([SiH2]S)SN,70
C[SiH2]C(=S)SN,87
C=C(S)[SiH2]SN,103
NSC1(S)C[SiH2]1,211
N[SH+]C1([S-])C[SiH2]1,354